Calculated reaction path (gas phase, electronic energies; from a machine-learned potential, ±2 kJ/mol)

N[C@@H]1C=C[C@@H](N)C1 → N.NC1=CC=CC1 (loss of ammonia)

Start (Å)
N 2.191 -0.167 0.280
C 0.956 0.568 0.589
C 0.057 -0.298 1.436
C -0.912 -0.855 0.710
C -0.859 -0.421 -0.737
N -2.121 -0.022 -1.353
C 0.124 0.757 -0.685
H 2.838 0.441 -0.206
H 2.653 -0.452 1.135
H 1.159 1.528 1.075
H 0.241 -0.481 2.486
H -1.645 -1.561 1.078
H -0.453 -1.233 -1.343
H -2.744 -0.815 -1.435
H -2.587 0.659 -0.766
H 0.747 0.823 -1.576
H -0.457 1.678 -0.609

Saddle point (Å), 245 kJ/mol above the start
N 1.696 -0.441 0.006
C 0.883 0.730 0.649
C -0.038 0.061 1.612
C -0.990 -0.554 0.828
C -0.840 -0.229 -0.552
N -1.892 -0.334 -1.530
C -0.037 1.072 -0.514
H 2.351 -0.162 -0.713
H 2.137 -1.027 0.700
H 1.578 1.483 1.004
H 0.199 -0.148 2.643
H -1.724 -1.261 1.196
H 0.757 -0.878 -0.470
H -1.919 -1.241 -1.969
H -2.808 -0.150 -1.143
H 0.499 1.303 -1.439
H -0.664 1.928 -0.237

Product (Å), +6 kJ/mol from the start
N 1.829 -1.204 -0.938
C 0.370 1.237 1.248
C -0.230 0.193 1.852
C -1.134 -0.476 0.916
C -1.080 0.175 -0.268
N -1.796 -0.054 -1.435
C -0.138 1.340 -0.163
H 2.523 -1.930 -1.057
H 2.116 -0.657 -0.135
H 1.084 1.916 1.688
H -0.073 -0.122 2.871
H -1.738 -1.342 1.145
H 0.970 -1.659 -0.654
H -1.274 0.143 -2.274
H -2.226 -0.963 -1.484
H 0.659 1.276 -0.907
H -0.675 2.276 -0.332

Bond lengths, start to saddle to product (Å; atoms in order): N1-C2 1.47, 1.56, 3.59; C5-H13 1.09, 1.73, 2.78; N1-H13 3.28, 1.14, 1.01


C=C(C)C(Cl)(Br)C#N → C/C(CBr)=C(/Cl)C#N ([1,3] shift of a group)

Start (Å)
C 1.016 -0.205 1.520
C 0.174 -0.125 0.491
C -1.300 0.106 0.649
C 0.650 -0.274 -0.938
Cl 2.408 -0.228 -1.135
Br -0.003 -1.998 -1.634
C 0.080 0.759 -1.801
N -0.381 1.595 -2.454
H 2.075 -0.358 1.391
H 0.634 -0.116 2.527
H -1.876 -0.681 0.163
H -1.595 1.055 0.204
H -1.557 0.122 1.705

Saddle point (Å), 161 kJ/mol above the start
C 0.921 -0.613 1.393
C 0.217 0.076 0.445
C -1.229 0.431 0.637
C 0.780 0.283 -0.829
Cl 2.436 0.061 -1.160
Br 0.144 -2.637 -0.839
C 0.030 0.886 -1.873
N -0.588 1.404 -2.707
H 1.941 -0.920 1.228
H 0.464 -0.844 2.344
H -1.852 -0.244 0.049
H -1.437 1.449 0.316
H -1.502 0.329 1.684

Product (Å), -50 kJ/mol from the start
C 0.757 -1.146 0.983
C 0.128 -0.072 0.170
C -1.318 0.213 0.432
C 0.824 0.597 -0.764
Cl 2.483 0.280 -1.128
Br 0.266 -2.890 0.249
C 0.245 1.635 -1.558
N -0.222 2.479 -2.199
H 1.840 -1.112 0.970
H 0.383 -1.145 2.001
H -1.893 -0.707 0.322
H -1.718 0.962 -0.246
H -1.446 0.562 1.457

Changing bonds at start, saddle and product (Å; atoms numbered as listed): C4-Br6 1.97, 2.99, 3.67; C1-Br6 3.77, 3.11, 1.96


CN=C=NC#CN → CC(N)=C=NC#N ([1,5] shift of a group)

Start (Å)
C 2.572 1.672 -0.123
N 1.157 1.772 -0.443
C 0.245 1.153 0.061
N -0.772 0.704 0.581
C -1.442 -0.419 0.274
C -2.113 -1.402 0.083
N -2.905 -2.469 -0.204
H 3.007 2.665 -0.171
H 3.064 1.047 -0.865
H 2.737 1.253 0.868
H -2.439 -3.188 -0.732
H -3.369 -2.855 0.604

Saddle point (Å), 246 kJ/mol above the start
C 2.698 0.732 0.008
N 0.722 2.424 -0.689
C -0.131 1.876 -0.098
N -1.050 1.302 0.639
C -1.473 0.122 0.321
C -1.911 -1.010 0.138
N -2.360 -2.221 -0.121
H 3.401 1.545 -0.040
H 2.468 0.167 -0.879
H 2.252 0.462 0.949
H -1.922 -2.777 -0.832
H -2.952 -2.691 0.539

Product (Å), -84 kJ/mol from the start
C 0.793 -1.219 0.677
N 0.831 3.742 -1.474
C 0.381 2.964 -0.741
N -0.172 2.169 0.201
C -0.201 0.938 0.066
C -0.299 -0.370 0.092
N -1.475 -0.942 -0.482
H 1.623 -0.615 1.037
H 1.171 -1.912 -0.075
H 0.400 -1.804 1.509
H -1.234 -1.691 -1.116
H -2.075 -1.326 0.237

Changing bonds at start, saddle and product (Å; atoms numbered as listed): C1-N2 1.45, 2.69, 5.41; C1-C6 5.61, 4.93, 1.50